Easiest reactions found, calculated (gas phase, electronic energies; products apart, ions in contact; closed-shell steps only; ±1.8 kJ/mol)

From C=CC/C=C/Cl
* Cl[C@@H]1C[C@@H]2C[C@@H]21, ΔE = 32 kJ/mol   barrier 242 kJ/mol
* C=C[C@@H]1C[C@H]1Cl, ΔE = 26 kJ/mol   barrier 272 kJ/mol
* C#C.C=CCCl, ΔE = 162 kJ/mol   barrier 304 kJ/mol
* C#CCC=C.Cl, ΔE = 122 kJ/mol   barrier 314 kJ/mol
* C#CCl.C=CC, ΔE = 184 kJ/mol   barrier 323 kJ/mol
* C/C=C/C=C/Cl, ΔE = -28 kJ/mol   barrier 324 kJ/mol
* C=C/C=C\CCl, ΔE = -15 kJ/mol   barrier 338 kJ/mol
* CC1CC=C1Cl, ΔE = 8 kJ/mol   barrier 397 kJ/mol
* ClCC1C=CC1, ΔE = 23 kJ/mol   barrier 442 kJ/mol

---

From CN(C)CS(=O)(=O)Cl
* CN(C)S(=O)(=O)CCl, ΔE = -9 kJ/mol   barrier 245 kJ/mol
* C=NC.C=S(=O)(O)Cl, ΔE = 256 kJ/mol   barrier 388 kJ/mol
* C=S(=O)([O-])Cl.C=[NH+]C, ΔE = 156 kJ/mol   barrier 400 kJ/mol

---

From COC(=O)c1ccc(CC(C)=O)cc1
* C=C=O.COC(=O)c1ccc(C)cc1, ΔE = 110 kJ/mol   barrier 383 kJ/mol